Calculated reactions, lowest barriers found (gas phase, no zero-point energy; reactants and products apart; closed-shell steps only)

reaction, barrier, reaction energy (eV)
C=N[C@@]12C[C@]1(N)C(=C=O)CO2>>C/N=C1/CC(=N)C(=C=O)CO1  1.84 ± 0.03  -1.37 ± 0.03
C=N[C@@]12C[C@]1(N)C(=C=O)CO2>>O=C=C1CO[C@]23C[C@]12NCN3  2.91 ± 0.04  0.08 ± 0.03
C=N[C@@]12C[C@]1(N)C(=C=O)CO2>>C=NC1(OCC=C=O)C=C1N  3.50 ± 0.03  1.32 ± 0.03
O=C=NC1=CC1.PCC/C=C/S>>O=C1N=C2C[C@@H]2[C@H](S)[C@H]1CCP  1.24 ± 0.04  -1.45 ± 0.04
O=C=NC1=CC1.PCC/C=C/S>>O/C(=N/C1=CC1)C(C=S)CCP  1.51 ± 0.04  -0.29 ± 0.04
O=C=NC1=CC1.PCC/C=C/S>>O=C(N=C1CC1)/C(=C\S)CCP  1.72 ± 0.04  -1.39 ± 0.04
O=C=NC1=CC1.PCC/C=C/S>>O=C/N=C1/CC1S/C=C/CCP  1.89 ± 0.04  -0.84 ± 0.04
O=C=NC1=CC1.PCC/C=C/S>>O=CN(C1=CC1)C(C=S)CCP  2.25 ± 0.04  -0.42 ± 0.04
C=C(C)CCCCN>>C=C(C)C.C=CCN  2.55 ± 0.03  0.99 ± 0.02
C=C(C)CCCCN>>CC1CCCCNC1  2.97 ± 0.02  -0.36 ± 0.02
C=C(C)CCCCN>>C=CCCC(=C)C.N  3.22 ± 0.02  0.63 ± 0.02
C=C(C)CCCCN>>CC1(CN)CCCC1  3.86 ± 0.09  -0.64 ± 0.02
C=C(C)CCCCN>>CC1(C)CCCC1N  3.87 ± 0.02  -0.76 ± 0.02
C=C(C)CCCCN>>C[C@@H]1CC[C@H](CN)C1  4.50 ± 0.03  -0.64 ± 0.02
C=C(C)CCCCN>>C=C(C)CCC.C=N  4.55 ± 0.02  0.91 ± 0.02
CS[C@@](O)(CO)[C@H](C)S>>CC(S)C(=O)CO.CS  2.05 ± 0.03  0.51 ± 0.03
CS[C@@](O)(CO)[C@H](C)S>>CC(S)/C(O)=C/O.CS  2.78 ± 0.03  0.83 ± 0.03
CS[C@@](O)(CO)[C@H](C)S>>CS/C(CO)=C(\C)S.O  3.08 ± 0.03  0.66 ± 0.03
CS[C@@](O)(CO)[C@H](C)S>>C=CC(O)(CO)SC.S  3.39 ± 0.09  0.93 ± 0.03
CS[C@@](O)(CO)[C@H](C)S>>CC=S.CSC(O)CO  3.68 ± 0.03  1.12 ± 0.03